Lowest calculated barriers found (gas phase, electronic energies; reactants and products apart; from a machine-learned potential, ±4 kJ/mol)

{
 "reactant": "CSN(C)C=O.NCC(O)(F)S",
 "reactions_kj_mol": [
  {
   "product": "CNSC.NCC(O)(F)SC=O",
   "barrier": 159,
   "reaction_energy": 54
  }
 ]
}